Calculated reactions, lowest barriers found (electronic energies, gas phase; relative to separate molecules; ±0.03 eV)

**C1=CCC=C1.NC1CO1**

| product | barrier (eV) | reaction energy (eV) | kind |
|---|---|---|---|
| C1=C[C@@H](N[C@H]2CO2)CC1 | 2.05 | -0.47 | addition |
| C1=C[C@@H](N[C@@H]2CO2)CC1 | 2.07 | -0.55 | addition |
| N[C@@H]1O[C@H]1[C@H]1C=CCC1 | 2.27 | -0.99 | addition |
| N[C@@]1([C@H]2C=CCC2)CO1 | 2.29 | -1.02 | addition |
| N[C@@H]1O[C@H]1[C@@H]1C=CCC1 | 2.32 | -1.00 | addition |
| N[C@@]1([C@@H]2C=CCC2)CO1 | 2.33 | -1.02 | addition |